Calculated reactions, lowest barriers found (gas phase, no zero-point energy; products apart; from a machine-learned potential)

{
 "reactant": "CO[C@@]12C[C@@H]1[C@@H]2Br",
 "reactions_kj_mol": [
  {
   "product": "C=C(/C=C/Br)OC",
   "barrier": 159,
   "reaction_energy": -131,
   "error": 2
  },
  {
   "product": "C=C/C(=C\\Br)OC",
   "barrier": 187,
   "reaction_energy": -119,
   "error": 2
  },
  {
   "product": "COC1(CBr)C=C1",
   "barrier": 243,
   "reaction_energy": 15,
   "error": 2
  }
 ]
}
{
 "reactant": "CNN(C=O)CC=O",
 "reactions_kj_mol": [
  {
   "product": "CN[N+](/C=C\\[O-])=C/O",
   "barrier": 131,
   "reaction_energy": 126,
   "error": 2,
   "type": "[1,4] hydrogen shift"
  },
  {
   "product": "C=N.O=CC/N=C/O",
   "barrier": 242,
   "reaction_energy": 42,
   "error": 2
  },
  {
   "product": "C=N.O=CC/N=C\\O",
   "barrier": 272,
   "reaction_energy": 48,
   "error": 2
  },
  {
   "product": "CN1C(O)N1CC=O",
   "barrier": 304,
   "reaction_energy": 118,
   "error": 3
  },
  {
   "product": "O=CN1CC(O)CN1",
   "barrier": 361,
   "reaction_energy": -37,
   "error": 2
  }
 ]
}
{
 "reactant": "CCC1=C(NC)OCCC=C1",
 "reactions_kj_mol": [
  {
   "product": "CCC1C=CCCO/C1=N\\C",
   "barrier": 228,
   "reaction_energy": -18,
   "error": 3,
   "type": "[1,3] hydrogen shift"
  },
  {
   "product": "CCC(=C=NC)/C=C\\CCO",
   "barrier": 241,
   "reaction_energy": 88,
   "error": 3
  },
  {
   "product": "C=C/C=C(/CC)C1(NC)CO1",
   "barrier": 322,
   "reaction_energy": 102,
   "error": 9,
   "type": "[1,5] shift of a group"
  }
 ]
}